Cycloaddition, calculated barrier and reaction energy (gas phase, no zero-point energy; relative to separate molecules)

(barrier, reaction energy; kcal/mol)
Oc1ccccc1.[N-]=[N+]=CCCO → OCC/C=N/N1[C@@H]2C(O)=CC=C[C@@H]21: 43.0 ± 1.0, 21.2 ± 0.9
[N-]=[N+]=CO.c1ccncc1 → O[C@@H]1N=N[C@@H]2C=CC=CN12: 20.6 ± 0.8, -15.8 ± 0.7
Nc1ccccc1.[N-]=[N+]=CN → N/C=N/N1[C@@H]2C=C(N)C=C[C@@H]21: 36.1 ± 0.9, 9.4 ± 0.8
O=[O+][O-].[N-]=[N+]=Cc1ccc([N+](=O)[O-])cc1 → [N-]=[N+]=C[C@@]12C=CC([N+](=O)[O-])=C[C@@H]1OOO2: 12.8 ± 2.3, -15.0 ± 1.1